Isomers, calculated energies in kcal/mol (electronic energies, gas phase; best shapes found; from a machine-learned potential, ±0.6 kcal/mol)

CC(=O)CC(N)C(=O)F < CC(=O)C/C(N)=C(\O)F < C[C@@]1(O)CC(=N)[C@]1(O)F
0, 20, 32

B/C(C)=C(F)/N=C/C=S < BC(=C)/C(F)=N/SC=C < B/C(C)=C(\F)N1C=CS1
0, 5, 18

C[C@H](O)[C@@H](C)P=N < C[C@@H]1ONP[C@@H]1C < C=CC(C)PNO
0, 28, 44

CC/C=N\OC=C=CC=O < CC/C=N\OC#CCC=O < CC/C=N\OC#CC1CO1
0, 12, 35

C=C(S)OB(O)O < O=C(S)CB(O)O < OB(O)CC(O)=S < O[B-](O)=CC(O)=[SH+] < OB1CC(O)(S)O1
0, 3, 6, 12, 31

C=CC1=C(Br)C(=O)C1CC < CCC1CC=C=C(Br)C1=O < CCC1=C(O)C(Br)=C=CC1
0, 23, 32